Easiest reactions found, calculated (gas phase, no zero-point energy; relative to separate molecules; machine-learned potential)

CC(=S)N(N)S.O=C=NC1=CC1

| product | reaction energy (kcal/mol) | barrier (kcal/mol) | kind |
|---|---|---|---|
| C[C@@]1(N(N)S)SC(=O)N=C2C[C@@H]21 | -27.3 ± 0.9 | 18.1 ± 0.8 | [4+2] cycloaddition |
| C[C@@](S)([C@H]1C=C1N=C=O)N(N)S | -9.9 ± 0.8 | 25.9 ± 0.8 | addition |
| CC(=S)N(N)SC(=O)NC1=CC1 | -25.0 ± 0.8 | 31.4 ± 0.8 | addition |
| NN(S)C(=S)CC1C/C1=N/C=O | -25.2 ± 0.8 | 65.0 ± 2.2 | addition |

* * *

B1C=COC1.C#CC1[SH+][BH-]1C

| product | reaction energy (kcal/mol) | barrier (kcal/mol) | kind |
|---|---|---|---|
| C[BH-]1[SH+]C1C1=CC=COCB1 | -29.7 ± 0.8 | 22.0 ± 0.8 |  |
| CBC(S)=C=CC1CBCO1 | -12.8 ± 0.8 | 36.4 ± 0.8 |  |
| CBC(S)=C=CC1BCOC1 | -10.6 ± 0.8 | 39.4 ± 0.8 |  |